Calculated relative energies of isomers, kJ/mol (electronic energies, gas phase; best shapes found; ±2 kJ/mol)

C[C@@H]1CC=N[C@H]1F  0
C/C=N/C=C(\C)F  60
C/C=N\C=C(\C)F  79
C=C/N=C\C(C)F  96
C/C=C/N=C\CF  102

C=C(C)C1=C(C)OCC1  0
C=C(C)/C(=C/C)C(C)=O  2
CC1=C2CCOC2(C)C1  101
C=C=C(CCO)C(=C)C  116

CC(=O)C(C)=C=CS  0
C/C(O)=C(\C)C#CS  33
C/C(O)=C(\C)C1=CS1  94

C=C/C=C/CCCN=C=O  0
O=C=NC/C=C/C1CCC1  40
O=C=NC/C=C\C1CCC1  45
C/C=C(\OC#N)C1CCC1  127
C=CC(OC#N)C1CCC1  136